Lowest calculated barriers found (gas phase, electronic energies; products apart, ions in contact; closed-shell steps only; machine-learned potential)

Reactions of C=C1C=NCC(O)(Br)C1
  Br.C=C1C=NCC(=O)C1   ΔE 12.2 ± 0.7 kcal/mol; Ea = 31.5 ± 0.7 kcal/mol  (loss of hydrogen bromide)
  Br.C=C1C=NCC(O)=C1   ΔE 13.7 ± 0.7 kcal/mol; Ea = 36.8 ± 0.7 kcal/mol  (loss of hydrogen bromide)
  C=C(C)/C=N\CC(=O)Br   ΔE 11.3 ± 0.6 kcal/mol; Ea = 47.2 ± 0.6 kcal/mol
  C=C1C=[NH+]CC(=O)C1.[Br-]   ΔE 27.4 ± 0.7 kcal/mol; Ea = 56.3 ± 0.7 kcal/mol  (loss of bromide)
  CC1=CN=CC(O)(Br)C1   ΔE 0.2 ± 0.6 kcal/mol; Ea = 68.2 ± 0.7 kcal/mol  ([1,5] hydrogen shift)
Reactions of COCB(COC)OC
  C=[B-](/C=[O+]/C)OC.CO   ΔE 43.4 ± 0.6 kcal/mol; Ea = 64.1 ± 0.6 kcal/mol  (loss of methanol)
  COC.COCB1CO1   ΔE 38.4 ± 0.6 kcal/mol; Ea = 73.6 ± 0.6 kcal/mol
  COCCB(OC)OC   ΔE -45.8 ± 0.6 kcal/mol; Ea = 105.5 ± 0.7 kcal/mol
Reactions of C[C@]1(O)S[C@]1(C)CP
  CC(=O)C(C)(S)CP   ΔE -7.6 ± 0.6 kcal/mol; Ea = 26.7 ± 0.6 kcal/mol
  C=C(O)C(C)(S)CP   ΔE 3.7 ± 0.6 kcal/mol; Ea = 47.5 ± 0.6 kcal/mol
  C=C(CP)C(C)(O)S   ΔE 6.9 ± 0.6 kcal/mol; Ea = 53.2 ± 0.6 kcal/mol
  CC(=O)SC(C)CP   ΔE -13.6 ± 0.6 kcal/mol; Ea = 80.2 ± 0.6 kcal/mol
  C.CC1(CP)SC1=O   ΔE 12.1 ± 0.6 kcal/mol; Ea = 93.3 ± 0.6 kcal/mol  (loss of methane)
Reactions of COC/C(C)=N/C(Cl)OC
  C=O.COCC(C)/N=C\Cl   ΔE 9.3 ± 0.7 kcal/mol; Ea = 48.3 ± 0.7 kcal/mol  (loss of formaldehyde)
  C=O.COCC(C)/N=C/Cl   ΔE 11.0 ± 0.7 kcal/mol; Ea = 50.1 ± 0.7 kcal/mol  (loss of formaldehyde)
  C=C(C)NC(Cl)OC.C=O   ΔE 4.9 ± 0.7 kcal/mol; Ea = 52.8 ± 0.7 kcal/mol  (loss of formaldehyde)
  C=C(COC)/N=C\Cl.CO   ΔE 17.9 ± 0.7 kcal/mol; Ea = 53.4 ± 0.7 kcal/mol  (loss of methanol)
  C=C(COC)/N=C/Cl.CO   ΔE 18.3 ± 0.7 kcal/mol; Ea = 55.0 ± 0.7 kcal/mol  (loss of methanol)
  C=C(C)/N=C(/Cl)OC.CO   ΔE 9.1 ± 0.7 kcal/mol; Ea = 88.3 ± 0.7 kcal/mol  (loss of methanol)
  COC[C@]1(C)CO[C@@H](Cl)N1   ΔE -21.8 ± 0.7 kcal/mol; Ea = 88.3 ± 0.7 kcal/mol
Reactions of CC(CO)NC#CCl
  C[C@H]1CO[C@@H](Cl)[C]N1   ΔE -7.5 ± 0.6 kcal/mol; Ea = 49.1 ± 0.6 kcal/mol
  CC1CO/C(=C/Cl)N1   ΔE -39.8 ± 0.6 kcal/mol; Ea = 49.6 ± 0.6 kcal/mol
  C=CCO.N=C=CCl   ΔE 8.1 ± 0.6 kcal/mol; Ea = 50.3 ± 0.6 kcal/mol
  C[C@H]1CO[C@H](Cl)[C]N1   ΔE -7.0 ± 0.6 kcal/mol; Ea = 52.0 ± 0.6 kcal/mol
  C[C@H]1N[C][C@@H](Cl)[C@@H]1O   ΔE -14.0 ± 0.6 kcal/mol; Ea = 53.9 ± 0.6 kcal/mol
  CC(CO)N=C=CCl   ΔE -16.7 ± 0.6 kcal/mol; Ea = 79.5 ± 0.6 kcal/mol
  C.OC/C=N/C#CCl   ΔE 16.1 ± 0.6 kcal/mol; Ea = 97.5 ± 0.6 kcal/mol  (loss of methane)
  C=O.CCNC#CCl   ΔE 22.4 ± 0.6 kcal/mol; Ea = 108.6 ± 0.6 kcal/mol  (loss of formaldehyde)
Reactions of C#CC1=C2CCOC(C2)O1
  C#CC(=O)C1(CC=O)CC1   ΔE -28.1 ± 0.4 kcal/mol; Ea = 34.2 ± 0.4 kcal/mol
  C=C=C1OC2CC1=CCO2   ΔE 2.4 ± 0.4 kcal/mol; Ea = 56.0 ± 0.4 kcal/mol  ([1,5] hydrogen shift)
  C=C=C1O[C@H]2C[C@@]13C[C@@H]3O2   ΔE 11.8 ± 0.4 kcal/mol; Ea = 64.4 ± 2.0 kcal/mol